Calculated start, saddle point and product (gas phase, no zero-point energy; ±2 kJ/mol)

C#CC/C([O-])=C/C(C)=O → CC(=O)C1C=[C-]CC1=O (ring closure (ring of 5))

Reactant (Å):
C 0.22 -2.19 1.50
C -0.76 -1.71 0.45
O -1.82 -2.35 0.29
C -0.43 -0.56 -0.32
C 0.74 0.20 -0.22
O 1.74 0.03 0.51
C 0.81 1.42 -1.19
C -0.20 2.44 -0.95
C -1.04 3.28 -0.74
H 0.46 -1.39 2.20
H -0.23 -3.04 2.02
H 1.17 -2.48 1.04
H -1.19 -0.24 -1.03
H 1.80 1.85 -1.07
H 0.71 1.06 -2.22
H -1.79 4.00 -0.54

Transition state (Å), 141 kJ/mol above it:
C -0.24 -1.38 1.75
C -1.01 -1.16 0.45
O -2.14 -1.66 0.35
C -0.42 -0.34 -0.55
C 1.00 0.02 -0.60
O 1.93 -0.57 -0.06
C 1.26 1.36 -1.34
C 0.12 2.26 -1.00
C -0.89 1.71 -0.44
H 0.26 -0.47 2.08
H -0.94 -1.73 2.51
H 0.54 -2.12 1.59
H -0.95 -0.33 -1.50
H 2.23 1.73 -1.03
H 1.30 1.18 -2.42
H -1.88 1.80 -0.05

Product (Å), at 74 kJ/mol:
C -0.29 -0.86 1.81
C -1.03 -1.06 0.50
O -1.99 -1.81 0.44
C -0.56 -0.25 -0.66
C 0.97 -0.22 -0.83
O 1.71 -1.15 -0.60
C 1.35 1.20 -1.20
C 0.20 2.10 -0.76
C -0.83 1.26 -0.49
H -0.02 0.18 1.93
H -0.91 -1.21 2.63
H 0.63 -1.45 1.77
H -1.01 -0.68 -1.56
H 2.33 1.44 -0.77
H 1.47 1.26 -2.29
H -1.83 1.56 -0.18

Bond lengths, start to saddle to product (Å; atoms in order): C4–C9 3.91, 2.10, 1.54


C=C(S)N1OCOC1(C)F → C=C([S-])[NH+]1OCOC1(C)F ([1,3] hydrogen shift)

Reactant (Å):
C -0.04 2.29 1.17
C -0.62 1.13 0.87
S -2.38 0.98 0.79
N 0.06 -0.10 0.65
O 1.46 0.04 0.92
C 2.06 -0.09 -0.34
O 1.27 -1.06 -1.00
C -0.02 -0.69 -0.71
C -0.95 -1.86 -0.82
F -0.42 0.28 -1.61
H 1.03 2.39 1.17
H -0.65 3.14 1.43
H -2.46 -0.01 1.69
H 3.07 -0.47 -0.22
H 2.04 0.85 -0.90
H -0.68 -2.61 -0.08
H -1.97 -1.53 -0.65
H -0.86 -2.28 -1.82

Transition state (Å), 136 kJ/mol above it:
C -0.30 2.42 0.71
C -0.83 1.22 0.92
S -2.32 0.57 1.53
N -0.07 -0.04 0.73
O 1.29 0.01 1.18
C 2.07 -0.40 0.07
O 1.22 -1.25 -0.67
C 0.00 -0.61 -0.66
C -1.12 -1.53 -1.01
F 0.04 0.44 -1.54
H 0.71 2.52 0.34
H -0.87 3.31 0.92
H -1.04 -0.53 1.41
H 2.92 -0.98 0.43
H 2.38 0.46 -0.53
H -1.15 -2.35 -0.30
H -2.06 -0.98 -0.97
H -0.94 -1.91 -2.01

Product (Å), at 91 kJ/mol:
C -0.14 2.40 0.90
C -0.86 1.27 0.94
S -2.48 0.83 1.17
N -0.07 -0.02 0.74
O 1.32 0.01 1.09
C 2.01 -0.35 -0.10
O 1.13 -1.22 -0.76
C -0.10 -0.62 -0.68
C -1.22 -1.59 -0.92
F -0.16 0.43 -1.52
H 0.93 2.39 0.76
H -0.64 3.34 1.04
H -0.52 -0.67 1.39
H 2.91 -0.89 0.18
H 2.22 0.53 -0.71
H -1.20 -2.37 -0.17
H -2.16 -1.05 -0.87
H -1.06 -2.02 -1.90

Changing bonds at start, saddle and product (Å; atoms numbered as listed): S3–H13 1.34, 1.70, 2.48; N4–H13 2.72, 1.28, 1.03


CN1CCC2(N1)OP2 → CN1CC/C(=[PH+]\[O-])N1 (ring opening)

Reactant (Å):
C -0.18 0.17 -1.90
N 0.45 1.04 -0.89
C -0.53 1.44 0.12
C -0.64 0.25 1.10
C 0.60 -0.56 0.77
N 1.37 0.30 -0.06
O 0.35 -1.92 0.33
P 1.31 -1.90 1.73
H -0.84 0.79 -2.51
H -0.75 -0.66 -1.48
H 0.60 -0.23 -2.55
H -1.47 1.70 -0.35
H -0.13 2.32 0.64
H -1.52 -0.36 0.94
H -0.65 0.59 2.14
H 2.06 -0.18 -0.63
H 0.29 -1.96 2.71

Transition state (Å), 27 kJ/mol above it:
C -0.11 0.18 -1.93
N 0.46 1.04 -0.88
C -0.57 1.44 0.09
C -0.65 0.30 1.13
C 0.65 -0.43 0.89
N 1.31 0.26 -0.04
O 0.13 -2.17 0.35
P 1.17 -2.01 1.55
H -0.78 0.78 -2.53
H -0.63 -0.69 -1.51
H 0.70 -0.18 -2.56
H -1.50 1.63 -0.43
H -0.23 2.36 0.57
H -1.48 -0.38 0.98
H -0.69 0.69 2.15
H 2.18 -0.06 -0.44
H 0.36 -1.92 2.73

Product (Å), at -14 kJ/mol:
C 0.43 0.47 -1.85
N 0.47 1.25 -0.62
C -0.87 1.39 -0.04
C -1.15 0.08 0.74
C 0.25 -0.45 0.95
N 1.09 0.48 0.42
O -0.11 -2.92 2.25
P 0.65 -2.08 1.29
H -0.09 1.05 -2.61
H -0.06 -0.50 -1.73
H 1.45 0.30 -2.20
H -1.59 1.59 -0.83
H -0.86 2.23 0.65
H -1.75 -0.63 0.18
H -1.65 0.27 1.69
H 2.08 0.32 0.31
H 2.04 -1.99 1.51

Changing bonds at start, saddle and product (Å; atoms numbered as listed): C5–O7 1.45, 1.90, 2.82